Computed reactant, transition state and product (electronic energies, gas phase; machine-learned potential, ±0.7 kcal/mol)

C=C(S)N(C)CC(C)CP → C=C([S-])[NH+](C)CC(C)CP ([1,3] hydrogen shift)

Start (Å)
C -1.78 -0.09 1.85
C -0.45 0.13 1.90
S 0.39 -0.45 3.35
N 0.35 0.73 0.92
C 1.30 1.75 1.35
C -0.25 1.02 -0.38
C 0.17 0.01 -1.46
C 1.69 -0.02 -1.61
C -0.36 -1.39 -1.17
P -2.20 -1.48 -1.42
H -2.24 -0.70 2.61
H -2.41 0.29 1.06
H 1.45 -0.95 2.72
H 1.79 1.45 2.27
H 2.05 1.87 0.58
H 0.81 2.71 1.52
H -1.34 1.05 -0.32
H 0.08 2.01 -0.68
H -0.26 0.37 -2.40
H 2.09 0.98 -1.82
H 2.16 -0.39 -0.70
H 1.98 -0.67 -2.44
H 0.14 -2.12 -1.80
H -0.15 -1.65 -0.13
H -2.19 -1.77 -2.80
H -2.38 -2.83 -1.05

Saddle point (Å), 26.2 kcal/mol above the start
C -1.83 1.15 2.17
C -0.72 0.43 1.99
S 0.03 -0.90 2.82
N 0.24 0.68 0.89
C 1.09 1.83 1.18
C -0.34 0.72 -0.48
C 0.29 -0.33 -1.40
C 1.80 -0.18 -1.49
C -0.09 -1.75 -1.00
P -1.90 -2.09 -1.25
H -2.50 0.92 2.98
H -2.08 1.95 1.50
H 0.77 -0.43 1.45
H 1.53 1.69 2.17
H 1.88 1.90 0.44
H 0.51 2.75 1.18
H -1.41 0.54 -0.40
H -0.19 1.72 -0.90
H -0.13 -0.13 -2.40
H 2.09 0.83 -1.80
H 2.27 -0.39 -0.53
H 2.21 -0.88 -2.21
H 0.51 -2.47 -1.55
H 0.12 -1.91 0.06
H -1.83 -2.39 -2.63
H -1.88 -3.45 -0.86

Product (Å), 9.3 kcal/mol from the start
C -1.47 0.24 1.87
C -0.15 0.02 1.78
S 0.93 -1.04 2.54
N 0.60 0.92 0.79
C 0.70 2.30 1.33
C 0.10 0.91 -0.62
C 0.37 -0.40 -1.37
C 1.85 -0.78 -1.33
C -0.49 -1.58 -0.93
P -2.32 -1.25 -1.11
H -2.05 -0.34 2.56
H -1.98 1.00 1.29
H 1.53 0.49 0.83
H 1.05 2.22 2.35
H 1.41 2.86 0.72
H -0.28 2.75 1.30
H -0.96 1.14 -0.59
H 0.62 1.72 -1.13
H 0.11 -0.16 -2.40
H 2.49 0.07 -1.58
H 2.13 -1.15 -0.34
H 2.05 -1.57 -2.04
H -0.21 -2.45 -1.51
H -0.29 -1.82 0.12
H -2.53 -1.97 -2.31
H -2.78 -2.30 -0.29

Bond lengths, start to saddle to product (Å; atoms in order): S3-H13 1.34, 1.63, 2.37; N4-H13 2.70, 1.36, 1.02